Hydrogen shift, carried by another molecule: 6 computed examples (gas phase, no zero-point energy; reactants and products apart; ±0.7 kcal/mol)

reaction energy, barrier in kcal/mol
CO/N=C(/N)O.N#CSN1CP1 → CONC(N)=O.N#CSN1CP1: -9.0, 28.0
ClP1CC1.OC1=NC1=S → ClP1CC1.O=C1NC1=S: -4.0, 47.5
CC(=O)NCOC(C)=O.CNC → CC(=O)OC/N=C(/C)O.CNC: +15.9, 26.9
C#[N+][O-].COC(=O)CCO → COC(=O)CCO.[C-]#[N+]O: +14.7, 31.3
C1=NCPC1.C=NCCF → C1=CPCN1.C=NCCF: +4.5, 44.3
CC(=O)OCO.O=P(O)(O)O → CC(=O)OCO.O=P([O-])(O)[OH2+]: +32.3, 27.4